Calculated reaction path (electronic energies, gas phase; from a machine-learned potential, ±0.6 kcal/mol)

C/C(Br)=C(/F)C(S)Cl → C/C(Br)=C(/F)C=S.Cl (loss of hydrogen chloride)

13
reactant, positions in Å
C -0.6 -1.2 1.3
C -0.7 0.3 1.0
Br -1.5 1.3 2.4
C -0.2 0.9 -0.0
F -0.3 2.2 -0.2
C 0.5 0.3 -1.2
S 2.0 1.2 -1.5
Cl -0.6 0.3 -2.6
H -1.6 -1.6 1.5
H -0.0 -1.4 2.2
H -0.1 -1.7 0.5
H 0.7 -0.7 -1.0
H 2.5 0.3 -2.4

13
transition state, 31.9 kcal/mol above the reactant
C -0.9 -1.1 1.0
C -0.7 0.4 1.1
Br -1.7 1.3 2.4
C 0.2 1.1 0.3
F 0.3 2.4 0.5
C 1.0 0.5 -0.6
S 1.9 1.3 -1.7
Cl 0.0 -1.3 -2.5
H -2.0 -1.3 1.2
H -0.4 -1.6 1.7
H -0.7 -1.4 -0.0
H 1.0 -0.6 -0.8
H 2.1 0.2 -2.5

13
product, 3.6 kcal/mol relative to the reactant
C -1.1 -0.9 1.1
C -0.7 0.5 1.2
Br -1.5 1.4 2.7
C 0.1 1.2 0.4
F 0.3 2.5 0.6
C 0.7 0.6 -0.8
S 1.7 1.4 -1.7
Cl 1.8 -1.9 -3.1
H -2.2 -1.0 1.1
H -0.8 -1.4 2.0
H -0.7 -1.4 0.3
H 0.5 -0.4 -0.9
H 2.0 -0.6 -2.8

Changing bonds at start, saddle and product (Å; atoms numbered as listed): C6–Cl8 1.80, 2.77, 3.54; S7–H13 1.34, 1.36, 2.31; Cl8–H13 3.13, 2.58, 1.30


O/C=C/C(F)F → OC(F)/C=C/F ([1,3] shift of a group)

10
reactant, positions in Å
C 0.2 0.4 -0.4
C -0.2 -0.9 -0.5
O -0.2 -1.6 -1.6
C 0.2 1.1 0.9
F 1.5 1.5 1.3
F -0.5 2.2 0.8
H 0.6 0.9 -1.3
H -0.6 -1.4 0.4
H -0.6 -2.4 -1.5
H -0.2 0.5 1.7

10
transition state, 56.8 kcal/mol above the reactant
C -0.4 0.6 -0.5
C -0.2 -0.8 -0.4
O 0.2 -1.4 -1.4
C -0.2 1.2 0.7
F 1.3 -0.2 1.1
F 0.1 2.5 0.8
H -0.2 1.1 -1.4
H -0.4 -1.3 0.5
H 0.3 -2.4 -1.2
H -0.5 0.8 1.7

10
product, 3.2 kcal/mol relative to the reactant
C 0.1 0.7 -0.2
C 0.3 -0.8 -0.1
O -0.2 -1.4 -1.3
C -0.5 1.4 0.7
F 1.6 -1.1 0.0
F -0.6 2.7 0.7
H 0.5 1.2 -1.1
H -0.2 -1.2 0.8
H -0.1 -2.3 -1.2
H -0.9 1.0 1.6

Changing bonds at start, saddle and product (Å; atoms numbered as listed): C4–F5 1.36, 2.12, 3.31; C2–F5 3.37, 2.17, 1.39


C[C@@]1(N=S)[C@H]2NN21 → C/C(=N/[S-])C1N=[NH+]1 (ring opening)

12
reactant, positions in Å
C 0.0 0.8 -1.2
C -0.4 0.2 0.1
N -1.7 0.7 0.5
S -2.3 0.2 1.9
C 0.1 -1.1 0.7
N 1.5 -1.0 0.7
N 0.6 0.1 1.3
H -0.7 0.6 -1.9
H 0.1 1.9 -1.1
H 1.0 0.4 -1.5
H -0.5 -1.9 1.2
H 1.8 -0.6 -0.2

12
transition state, 5.6 kcal/mol above the reactant
C -0.1 0.7 -1.3
C -0.5 0.2 0.0
N -1.7 0.7 0.6
S -2.2 0.2 2.0
C 0.1 -0.9 0.7
N 1.5 -0.9 0.5
N 0.9 0.1 1.3
H -0.6 0.2 -2.1
H -0.4 1.8 -1.4
H 0.9 0.7 -1.5
H -0.4 -1.7 1.2
H 1.8 -0.6 -0.4

12
product, -11.8 kcal/mol relative to the reactant
C -0.0 1.2 -1.0
C -0.6 0.3 0.1
N -1.8 0.4 0.4
S -2.9 -0.3 1.4
C 0.3 -0.7 0.8
N 1.2 -1.6 0.1
N 1.7 -0.5 0.8
H 0.4 0.6 -1.8
H -0.8 1.9 -1.3
H 0.8 1.8 -0.5
H -0.2 -1.1 1.7
H 1.2 -1.5 -0.9

Changing bonds at start, saddle and product (Å; atoms numbered as listed): C2–N7 1.53, 1.94, 2.50